Lowest calculated barriers found (gas phase, no zero-point energy; products apart; ±0.6 kcal/mol)

Start: CB[C@H](CF)[C@@H](F)OC
* CBF.CO/C=C\CF, Ea = 7.9 kcal/mol, reaction energy -12.8 kcal/mol
* BC.CO/C(F)=C/CF, Ea = 33.2 kcal/mol, reaction energy 36.9 kcal/mol
* CB/C(=C\OC)CF.F, Ea = 48.7 kcal/mol, reaction energy 14.9 kcal/mol
* C=C(BC)C(F)OC.F, Ea = 55.1 kcal/mol, reaction energy 9.9 kcal/mol